Calculated reactions (gas phase, electronic energies; products apart; closed-shell steps only; from a machine-learned potential)

reactant: C[C:2](C[BH2:1])=[CH2:3]
product: C[C:2]1([CH3:3])C[BH:1]1
bonds: broken B1–H4; formed B1–C2, C3–H4
barrier: 106 ± 2 kJ/mol
reaction energy: 58 ± 1 kJ/mol

reactant: C=[C:3](C)[CH2:2][BH2:1]
product: C=[C:3](C)[BH:1][CH3:2]
bonds: broken B1–H4, C2–C3; formed B1–C3, C2–H4
barrier: 230 ± 1 kJ/mol
reaction energy: -49 ± 1 kJ/mol

reactant: C[BH:1]c1cc[cH:2]cc1
product: C[B:1]=C1C=C[CH2:2]C=C1
bonds: broken B1–H3; formed C2–H3
barrier: 382 ± 3 kJ/mol
reaction energy: 196 ± 2 kJ/mol

reactant: B([CH3:1])[c:2]1cc[cH:3]cc1
product: B1[CH2:1][C@@H:3]2C=C[C@H:2]1C=C2
bonds: broken C1–H4; formed C1–C3, C2–H4
barrier: 661 ± 3 kJ/mol
reaction energy: 120 ± 2 kJ/mol

reactant: C[C:3]#C[CH2:2][BH:1]N
product: C[C:3](=C=[CH2:2])[BH:1]N
bonds: broken B1–C2; formed B1–C3
barrier: 137 ± 2 kJ/mol
reaction energy: 1 ± 2 kJ/mol

reactant: C[C:3]#[C:2]C[BH:1]N
product: C/[CH:3]=[C:2]1/C[B:1]1N
bonds: broken B1–H4; formed B1–C2, C3–H4
barrier: 224 ± 2 kJ/mol
reaction energy: 55 ± 2 kJ/mol

reactant: C[C:3]#[C:2]C[BH:1]N
product: C[C:3]1=[CH:2]C[B:1]1N
bonds: broken B1–H4; formed B1–C3, C2–H4
barrier: 324 ± 2 kJ/mol
reaction energy: -37 ± 2 kJ/mol

reactant: NB[CH2:1]C#C[CH3:2]
product: NB[CH:1]=C=C=[CH2:2].[H:3][H:4]
bonds: broken C1–H3, C2–H4; formed H3–H4
barrier: 364 ± 2 kJ/mol
reaction energy: 188 ± 2 kJ/mol

reactant: S[CH2:2][BH:1][SiH3:3]
product: S[CH:2]([BH2:1])[SiH3:3]
bonds: broken B1–Si3, C2–H4; formed B1–H4, C2–Si3
barrier: 75 ± 1 kJ/mol
reaction energy: -34 ± 1 kJ/mol

reactant: C[BH:1]C[c:2]1cccc[cH:3]1
product: C[B:1]1C[C:2]12C=CC=C[CH2:3]2
bonds: broken B1–H4; formed B1–C2, C3–H4
barrier: 218 ± 3 kJ/mol
reaction energy: 188 ± 3 kJ/mol

reactant: C[BH:1][CH2:2][c:3]1ccccc1
product: C[B:1]([CH3:2])[c:3]1ccccc1
bonds: broken B1–H4, C2–C3; formed B1–C3, C2–H4
barrier: 245 ± 3 kJ/mol
reaction energy: -56 ± 3 kJ/mol

reactant: B(Cc1c[cH:2]cc[cH:3]1)[CH3:1]
product: B1CC2=C[CH2:2]C=C[CH:3]2[CH2:1]1
bonds: broken C1–H4; formed C1–C3, C2–H4
barrier: 353 ± 9 kJ/mol
reaction energy: 89 ± 3 kJ/mol

reactant: CBCc1[cH:1]ccc[cH:2]1
product: CBCC1=[C:1]=CC=C[CH2:2]1
bonds: broken C1–H3; formed C2–H3
barrier: 456 ± 3 kJ/mol
reaction energy: 316 ± 3 kJ/mol

reactant: C=C[BH:1]C[C:2](O)=[O:3]
product: C=C[B:1]1C[CH:2](O)[O:3]1
bonds: broken B1–H4; formed B1–O3, C2–H4
barrier: 217 ± 2 kJ/mol
reaction energy: -44 ± 2 kJ/mol

reactant: C=CB[CH2:1]C(O)=[O:2]
product: C=CB[CH:1]=C(O)[OH:2]
bonds: broken C1–H3; formed O2–H3
barrier: 237 ± 2 kJ/mol
reaction energy: 48 ± 2 kJ/mol

reactant: B(CC(=[O:3])[OH:4])[CH:1]=[CH2:2]
product: B1CC(=[O:4])[O:3][CH:1]1[CH3:2]
bonds: broken O4–H5; formed C1–O3, C2–H5
barrier: 251 ± 2 kJ/mol
reaction energy: -5 ± 2 kJ/mol

reactant: C=CB[CH2:1][C:2](=O)[OH:3]
product: C=CB[CH:1]=[C:2]=O.[OH2:3]
bonds: broken C1–H4, C2–O3; formed O3–H4
barrier: 270 ± 2 kJ/mol
reaction energy: 87 ± 2 kJ/mol

reactant: B(CC(=[O:3])[OH:4])[CH:1]=[CH2:2]
product: B1CC(=[O:4])[O:3][CH2:2][CH2:1]1
bonds: broken O4–H5; formed C1–H5, C2–O3
barrier: 280 ± 2 kJ/mol
reaction energy: -12 ± 2 kJ/mol

reactant: C=CB[CH2:1][C:2](=O)[OH:3]
product: C=CB[CH3:1].O=[C:2]=[O:3]
bonds: broken C1–C2, O3–H4; formed C1–H4
barrier: 301 ± 2 kJ/mol
reaction energy: -17 ± 2 kJ/mol

reactant: C[O:3][C:2](=O)[BH:1]COC(F)(F)F
product: C[O:3][BH:1]COC(F)(F)F.[O+]#[C-:2]
bonds: broken B1–C2, C2–O3; formed B1–O3
barrier: 40 ± 3 kJ/mol
reaction energy: -92 ± 3 kJ/mol

reactant: COC(=O)[BH:1][CH2:2][O:3]C(F)(F)F
product: COC(=O)[B:1]([CH3:2])[O:3]C(F)(F)F
bonds: broken B1–H4, C2–O3; formed B1–O3, C2–H4
barrier: 135 ± 3 kJ/mol
reaction energy: -212 ± 3 kJ/mol

reactant: C[O:4][C:3](=O)[BH:1][CH2:2]OC(F)(F)F
product: C[O+:4](/[BH-:1]=[CH:2]\OC(F)(F)F)[CH:3]=O
bonds: broken B1–C3, C2–H5; formed B1–O4, C3–H5
barrier: 253 ± 3 kJ/mol
reaction energy: 130 ± 3 kJ/mol

reactant: CO[C:2]([BH:1]COC(F)(F)F)=[O:3]
product: CO[CH:2]1[B:1](COC(F)(F)F)[O:3]1
bonds: broken B1–H4; formed B1–O3, C2–H4
barrier: 261 ± 3 kJ/mol
reaction energy: 7 ± 3 kJ/mol

reactant: COC([BH:1]COC(F)(F)F)=[O:2]
product: CO/C(=[B:1]\COC(F)(F)F)[OH:2]
bonds: broken B1–H3; formed O2–H3
barrier: 352 ± 3 kJ/mol
reaction energy: 230 ± 3 kJ/mol

reactant: CC[BH:1][CH:2]1[CH2:3][O:4]1
product: CC[BH:1][O:4][CH:2]=[CH2:3]
bonds: broken B1–C2, C3–O4; formed B1–O4
barrier: 186 ± 2 kJ/mol
reaction energy: -198 ± 2 kJ/mol

reactant: CCB[CH:1]1[CH2:2][O:3]1
product: CCB[CH2:1][CH:2]=[O:3]
bonds: broken C1–O3, C2–H4; formed C1–H4
barrier: 227 ± 9 kJ/mol
reaction energy: -105 ± 2 kJ/mol